Calculated reaction path (electronic energies, gas phase; ±0.6 kcal/mol)

CCON(C)C(=O)O → CCONC.O=C=O (loss of carbon dioxide)

17
reactant, positions in Å
C -2.471 0.508 0.393
C -1.268 0.144 -0.438
O -0.135 0.138 0.444
N 1.010 -0.255 -0.287
C 1.367 -1.632 0.002
C 2.038 0.694 -0.237
O 3.163 0.436 -0.563
O 1.639 1.916 0.133
H -3.362 0.516 -0.234
H -2.356 1.495 0.835
H -2.618 -0.216 1.193
H -1.372 -0.848 -0.881
H -1.088 0.862 -1.239
H 2.285 -1.850 -0.533
H 0.573 -2.283 -0.357
H 1.515 -1.788 1.071
H 0.736 1.825 0.470

17
transition state, 39.2 kcal/mol above the reactant
C -2.571 -0.101 0.288
C -1.130 -0.354 0.651
O -0.337 0.324 -0.330
N 1.033 0.114 -0.051
C 1.582 -0.853 -0.993
C 1.773 1.483 -0.045
O 1.925 2.172 -1.003
O 2.096 1.492 1.197
H -2.789 -0.485 -0.706
H -2.784 0.965 0.305
H -3.220 -0.598 1.005
H -0.890 0.044 1.640
H -0.895 -1.421 0.633
H 2.632 -1.003 -0.750
H 1.042 -1.792 -0.899
H 1.485 -0.455 -2.000
H 1.465 0.366 1.117

17
product, -1.0 kcal/mol relative to the reactant
C -2.348 0.326 0.281
C -1.073 -0.457 0.483
O -0.029 0.288 -0.131
N 1.263 -0.263 0.101
C 1.470 -1.451 -0.713
C 1.730 2.537 -0.183
O 1.793 2.472 -1.339
O 1.682 2.653 0.971
H -2.564 0.435 -0.780
H -2.254 1.316 0.721
H -3.182 -0.189 0.753
H -0.854 -0.573 1.550
H -1.154 -1.452 0.037
H 2.457 -1.840 -0.466
H 0.734 -2.244 -0.558
H 1.463 -1.155 -1.757
H 1.288 -0.504 1.089

Changing bonds at start, saddle and product (Å; atoms numbered as listed): N4–C6 1.40, 1.56, 2.85; O8–H17 0.97, 1.29, 3.18; N4–H17 2.23, 1.27, 1.02